Easiest reactions found, calculated (gas phase, no zero-point energy; reactants and products apart; closed-shell steps only)

Reactions of CCC(=O)[C@H](N)/C=C\[C@H](N)S
1. CCC(=O)[C@H](N)/C=C\[C@H]([NH3+])[S-]; barrier 27.9 ± 0.8 kcal/mol; reaction energy 13.1 ± 0.8 kcal/mol
2. CC/C([O-])=C([NH3+])\C=C/C(N)S; barrier 35.1 ± 0.8 kcal/mol; reaction energy 10.2 ± 0.8 kcal/mol

Reactions of C=C/C(C)=N/N.C=CC1=CB1
1. CC1=CCCC(C2=CB2)N1N; barrier 17.2 ± 0.8 kcal/mol; reaction energy -28.6 ± 0.8 kcal/mol
2. C/C(=C\CC/C=C1[BH-]=C/1)N=[NH2+]; barrier 26.1 ± 2.1 kcal/mol; reaction energy 23.0 ± 2.2 kcal/mol
3. C=CC1=CB1C/C=C(/C)NN; barrier 33.2 ± 0.8 kcal/mol; reaction energy -18.1 ± 0.8 kcal/mol
4. C=CC1=C(N(N)/C(C)=C\C)B1; barrier 42.9 ± 0.8 kcal/mol; reaction energy -18.4 ± 0.8 kcal/mol
5. C=C/C(C)=N/N[C@H]1B[C@@H]1C=C; barrier 46.8 ± 0.8 kcal/mol; reaction energy 3.9 ± 0.8 kcal/mol

Reactions of CC1=COCCC1N=N
1. C/C(C=O)=C\N=N.C=C; barrier 54.5 ± 0.6 kcal/mol; reaction energy 25.9 ± 0.7 kcal/mol
2. CC1=COCC/C1=N/N; barrier 65.5 ± 0.6 kcal/mol; reaction energy -7.6 ± 0.6 kcal/mol
3. C=C[C@H](N=N)[C@@H](C)C=O; barrier 72.1 ± 0.6 kcal/mol; reaction energy 8.6 ± 0.6 kcal/mol
4. C=C[C@H](N=N)[C@H](C)C=O; barrier 76.0 ± 0.7 kcal/mol; reaction energy 8.8 ± 0.6 kcal/mol
5. C=CC(N=N)/C(C)=C\O; barrier 80.0 ± 0.6 kcal/mol; reaction energy 16.4 ± 0.6 kcal/mol

Reactions of C=CN[C@H](C)[C@H](C)F
1. C/C=C(/C)F.CC=N; barrier 62.1 ± 0.6 kcal/mol; reaction energy 15.1 ± 0.6 kcal/mol